[1,5] hydrogen shift: 6 computed examples (gas phase, no zero-point energy)

barrier, reaction energy in kcal/mol
NC(=O)C1C=CC=CC=C1 → NC(=O)C1=CC=CCC=C1: 36.8 ± 0.7, -2.5 ± 0.7
NC(=S)Nc1ccc(Cl)cc1 → N=C([S-])/[NH+]=C1/C=CC(Cl)=CC1: 53.8 ± 0.8, 48.4 ± 0.8
C=C(C)NC(=S)Nc1ccncc1 → CC(C)=[NH+]/C([S-])=N/c1ccncc1: 31.3 ± 0.9, 14.6 ± 0.9
C=CNC(N)=S → C/C=[NH+]\C(=N)[S-]: 39.7 ± 0.4, 24.8 ± 0.4
CC1=NCCC=C1O → CC1=C(O)CCC=N1: 46.7 ± 0.6, 0.9 ± 0.6
OC1C=CC=CC=C1 → OC1=CC=CCC=C1: 35.6 ± 0.3, -4.7 ± 0.3